Calculated start, saddle point and product (gas phase, no zero-point energy; ±3 kJ/mol)

B/N=C(Br)/C(C)=C(\CC)NC → BN1C(Br)=C(C)C1(CC)NC (ring closure (ring of 4))

25
reactant, positions in Å
B 3.236 -0.289 1.812
N 2.021 0.330 1.708
C 0.915 0.874 1.658
Br 0.131 1.465 3.363
C 0.063 1.147 0.503
C -0.526 2.525 0.361
C -0.250 0.161 -0.380
C 0.163 -1.275 -0.240
C -0.975 -2.124 0.331
N -1.134 0.429 -1.407
C -1.188 -0.371 -2.616
H 3.256 -1.481 1.883
H 4.223 0.373 1.804
H -0.179 3.185 1.149
H -0.231 2.973 -0.592
H -1.619 2.509 0.403
H 0.472 -1.665 -1.210
H 1.029 -1.345 0.410
H -0.678 -3.169 0.395
H -1.873 -2.059 -0.282
H -1.232 -1.778 1.331
H -1.323 1.405 -1.551
H -1.515 -1.385 -2.397
H -0.231 -0.421 -3.140
H -1.922 0.076 -3.282

25
transition state, 108 kJ/mol above the reactant
B 3.283 0.144 1.016
N 1.907 0.262 0.893
C 0.996 1.036 1.465
Br 1.330 2.064 3.066
C -0.223 1.047 0.864
C -1.385 1.972 1.026
C -0.097 0.039 -0.193
C -0.176 -1.427 0.116
C -1.637 -1.889 0.081
N -0.232 0.430 -1.445
C -0.091 -0.413 -2.621
H 3.838 -0.748 0.442
H 3.910 0.947 1.651
H -1.313 2.463 1.994
H -1.410 2.759 0.267
H -2.338 1.441 0.981
H 0.435 -2.003 -0.577
H 0.236 -1.571 1.110
H -1.698 -2.943 0.343
H -2.092 -1.758 -0.901
H -2.230 -1.327 0.802
H -0.200 1.426 -1.595
H -0.664 -1.327 -2.504
H 0.956 -0.663 -2.785
H -0.470 0.128 -3.483

25
product, +36 kJ/mol relative to the reactant
B 2.800 -0.123 0.493
N 1.509 0.357 0.637
C 0.847 1.248 1.506
Br 1.638 2.248 2.855
C -0.404 1.073 1.057
C -1.745 1.613 1.358
C 0.131 0.083 0.020
C -0.250 -1.375 0.209
C -1.678 -1.676 -0.218
N -0.063 0.550 -1.316
C 0.651 -0.162 -2.370
H 3.000 -0.975 -0.314
H 3.656 0.335 1.181
H -1.673 2.425 2.080
H -2.220 1.991 0.452
H -2.399 0.847 1.774
H 0.453 -1.997 -0.350
H -0.102 -1.614 1.264
H -1.919 -2.721 -0.035
H -1.823 -1.467 -1.276
H -2.391 -1.066 0.336
H 0.154 1.537 -1.351
H 0.258 -1.172 -2.468
H 1.729 -0.224 -2.202
H 0.474 0.353 -3.311

Changing bonds at start, saddle and product (Å; atoms numbered as listed): N2–C7 3.09, 2.29, 1.53